Substituent effects on [R]CC(F)OC(F)(F)F (loss of hydrogen fluoride), computed (electronic energies, gas phase; closed-shell steps only; lowest routes found; from a machine-learned potential, ±0.8 kcal/mol)

R = methoxymethyl: COCCC(F)OC(F)(F)F → COC/C=C/OC(F)(F)F.F

barrier, kcal/mol
O=CCC(F)OC(F)(F)F → F.O=C/C=C/OC(F)(F)F: 59.9
C[Si](C)(C)CC(F)OC(F)(F)F → C[Si](C)(C)/C=C/OC(F)(F)F.F: 60.7
CP(C)CC(F)OC(F)(F)F → CP(C)/C=C/OC(F)(F)F.F: 61.7
C=C(C)CC(F)OC(F)(F)F → C=C(C)/C=C/OC(F)(F)F.F: 64.0
OCCC(F)OC(F)(F)F → F.OC/C=C/OC(F)(F)F: 65.1
CC(F)OC(F)(F)F → C=COC(F)(F)F.F: 65.3
COCCC(F)OC(F)(F)F → COC/C=C/OC(F)(F)F.F: 65.8